Hydrogen shift, carried by another molecule, calculated barrier and reaction energy (gas phase, electronic energies; relative to separate molecules; products apart, ions in contact; closed-shell steps only; machine-learned potential, ±0.8 kcal/mol)

(barrier, reaction energy; kcal/mol)
C#[N+][O-].COC(=O)COC(C)=O>>COC(=O)COC(C)=O.[C-]#[N+]O  45  15
C#[N+][O-].CC(=O)OCCl>>CC(=O)OCCl.[C-]#[N+]O  72  15
CNC.COC(=O)COC(C)=O>>CO/C([O-])=C/OC(C)=O.C[NH2+]C  44  24
C#[N+][O-].COC(=O)Cc1ccc(OC)cc1>>COC(=O)Cc1ccc(OC)cc1.[C-]#[N+]O  46  15
NC(=O)CS(=O)(=O)Cl.[CH2-][S+](C)C>>C[S+](C)C.N=C([O-])CS(=O)(=O)Cl  51  -10
COC(=O)CSC.c1ccoc1>>CO/C(O)=C/SC.c1ccoc1  76  22